Computed reactions, easiest found (gas phase, electronic energies; relative to the pair in contact; products in contact; ±0.8 kcal/mol)

C=[N+]([O-])[O-].CC(C)/C=C/C=O
  CC(C)C(/C=C/[O-])C[N+](=O)[O-]   activation energy 9.8 kcal/mol, ΔE = -8.3 kcal/mol
  CC(C)/[C-]=C/C=O.C[N+](=O)[O-]   activation energy 39.7 kcal/mol, ΔE = +33.8 kcal/mol